Loss of hydrogen chloride, calculated (gas phase, electronic energies; products apart; closed-shell steps only; machine-learned potential)

barrier, reaction energy in kJ/mol
CB1CNC(Cl)(SSN)C1>>CB1CN=C(SSN)C1.Cl  78 ± 3  51 ± 3
O=C=C(Br)ONCCl>>C=NOC(Br)=C=O.Cl  158 ± 2  37 ± 2
C[C@@H]1C[C@H](Cl)[C@H]1F>>CC1CC=C1F.Cl  286 ± 2  99 ± 2
CC(C)(Cl)C(C)(S)Cl>>C=C(S)C(C)(C)Cl.Cl  195 ± 2  68 ± 2
CN[C@@H](Cl)[C@@H](C)SS>>C/N=C/C(C)SS.Cl  98 ± 2  66 ± 2
CCC(C)/C(C)=C(\S)Cl>>CCC(C)C(C)=C=S.Cl  212 ± 3  69 ± 3
CC(Cl)/C=C\CS>>C/C=C/C=C/S.Cl  175 ± 2  54 ± 2
CC(=O)[SiH2]CCl>>C=[SiH]C(C)=O.Cl  323 ± 9  145 ± 2
CC(F)(Cl)OC=C=O>>C=C(F)OC=C=O.Cl  193 ± 2  112 ± 2
C=NOCC(C)Cl>>C=CCON=C.Cl  261 ± 2  96 ± 2